Calculated reactions, lowest barriers found (gas phase, no zero-point energy; relative to separate molecules; products apart, ions in contact; closed-shell steps only; machine-learned potential)

**C[C@@H]1C(=O)[C@@H]1N.O=CN=O**

| product | barrier (eV) | reaction energy (eV) | kind |
|---|---|---|---|
| C[C@@H]1C(=O)[C@@]1(N)O/N=C\O | 0.94 ± 0.09 | -1.74 ± 0.09 | addition |
| C[C@@H]1C(=O)[C@@H]1N[C@H](O)N=O | 1.03 ± 0.09 | -0.83 ± 0.09 | addition |

* * *

**COSC(C)F.N=C=NCF**

| product | barrier (eV) | reaction energy (eV) | kind |
|---|---|---|---|
| CC(F)SO.CN=C=NCF | 3.20 ± 0.03 | -0.16 ± 0.03 |  |
| COSC(F)CCN=C=N.F | 3.44 ± 0.03 | -0.39 ± 0.03 |  |
| CC(F)SOCC(=N)NCF | 3.72 ± 0.03 | -1.09 ± 0.03 | addition |

* * *

**BN(C)[Si](C)(Br)CO**

| product | barrier (eV) | reaction energy (eV) | kind |
|---|---|---|---|
| CN(BBr)[SiH](C)CO | 2.33 ± 0.03 | 0.34 ± 0.02 |  |
| BN(C)C[Si](C)(O)Br | 2.63 ± 0.03 | -0.93 ± 0.02 |  |
| BN(C)[Si](O)(Br)CC | 2.79 ± 0.02 | -1.73 ± 0.02 |  |
| CN(BO)[Si](C)(C)Br | 2.91 ± 0.03 | -2.36 ± 0.02 |  |
| BN(C)[SiH](C)Br.C=O | 3.86 ± 0.03 | 1.04 ± 0.02 | loss of formaldehyde |

* * *

**C#CC/C=[NH+]/COC**

| product | barrier (eV) | reaction energy (eV) | kind |
|---|---|---|---|
| C#CC/C=N/C[OH+]C | 1.68 ± 0.02 | 1.21 ± 0.02 | [1,3] hydrogen shift |
| C#CCC[NH+]=C.C=O | 1.76 ± 0.02 | 0.28 ± 0.02 | loss of formaldehyde |
| C#CC/C(C)=[NH+]/CO | 4.06 ± 0.03 | -0.85 ± 0.02 |  |

* * *

**C/C=C(\C)C(O)CCBr**

| product | barrier (eV) | reaction energy (eV) | kind |
|---|---|---|---|
| Br.C=CC(O)/C(C)=C/C | 2.60 ± 0.03 | 1.00 ± 0.03 | loss of hydrogen bromide |
| C=CBr.CC/C(C)=C\O | 2.73 ± 0.03 | 1.21 ± 0.03 |  |
| C/C=C(C)/C=C\CBr.O | 3.15 ± 0.03 | 0.59 ± 0.03 | loss of water |
| CC[C@@]1(C)O[C@@H]1CCBr | 3.16 ± 0.03 | 0.40 ± 0.03 |  |
| C/C=C\C.O=CCCBr | 3.77 ± 0.03 | 0.80 ± 0.03 |  |
| C/C=C(\C)C=O.CCBr | 3.92 ± 0.03 | 0.41 ± 0.03 |  |
| C[C@@H]1[C@@H](C)[C@@H](O)C[C@H]1Br | 4.45 ± 0.03 | -0.67 ± 0.03 |  |

* * *

**C=CC12C=C1C2.CC1(F)SCS1**

| product | barrier (eV) | reaction energy (eV) | kind |
|---|---|---|---|
| C=CC(=C)/C=[C-]\[S+]1CSC1(C)F | 0.28 ± 0.04 | -0.97 ± 0.04 |  |